[R]C(C)Br with chloride (loss of bromide): calculated barriers for 9 substituents R (gas phase, electronic energies; relative to the pair in contact; products in contact; lowest routes found; ±2 kJ/mol)

R = 2-oxopropyl: CC(=O)CC(C)Br.[Cl-] → C=CCC(C)=O.Cl.[Br-]

R,barrier / kJ/mol,reaction energy / kJ/mol
dimethylphosphino,100,+39
H,108,+16
chloro,110,-9
acetyl,110,+46
bromo,113,-7
trifluoromethyl,118,-8
2-oxopropyl,123,+62
2-hydroxyethyl,136,+89
methylsulfonyl,139,+29